Lowest calculated barriers found (electronic energies, gas phase; relative to separate molecules; products apart, ions in contact; closed-shell steps only; from a machine-learned potential)

reaction, barrier, reaction energy (kcal/mol)
C#C/C(=N\N)C(=C)C>>C=C=C(N=N)C(=C)C,85.3 ± 2.1,11.2 ± 0.6
BrC1CNCO1.C=CCCSS>>SSCC[C@H]1CCNC[C@@H](Br)O1,45.0 ± 0.8,-19.5 ± 0.8
BrC1CNCO1.C=CCCSS>>SSCCCCN1COC(Br)C1,55.2 ± 0.8,-16.8 ± 0.8
BrC1CNCO1.C=CCCSS>>C[C@H](CCSS)N1CO[C@@H](Br)C1,57.8 ± 0.8,-17.2 ± 0.8
C#CSC(=O)CCN(C)O>>C#CSC1(O)CCN(C)O1,41.7 ± 0.7,3.0 ± 0.7
C#CSC(=O)CCN(C)O>>C=C=S.CN(O)CC=C=O,50.2 ± 0.7,18.0 ± 0.7
C#CSC(=O)CCN(C)O>>C#CSC(=O)C/C=N/C.O,62.4 ± 0.7,-21.9 ± 0.7
C#CSC(=O)CCN(C)O>>C#CSC(=O)CCN=C.O,63.6 ± 0.7,-19.1 ± 0.7
C#CSC(=O)CCN(C)O>>C#CS/C(O)=C/CN(C)O,74.6 ± 0.7,14.8 ± 0.7
CS(=O)/C=C(/[O-])C#N>>CC1=NS(=O)C=C1[O-],64.2 ± 2.1,-3.8 ± 0.6
CS(=O)/C=C(/[O-])C#N>>C=S([O-])/C=C(/O)C#N,65.8 ± 0.6,45.8 ± 0.6
CS(=O)/C=C(/[O-])C#N>>C[SH]=O.N#CC#C[O-],84.4 ± 0.6,16.7 ± 0.6
CS(=O)/C=C(/[O-])C#N>>[CH2-][s+]1cc([O-])c(=N)o1,87.5 ± 0.6,21.0 ± 0.6
C[C@H]1SC2=C(CSC2)[C@H]1N>>CC1[SH+]C2=C(CSC2)[C-]1N,62.9 ± 0.7,58.0 ± 0.7
C[C@H]1SC2=C(CSC2)[C@H]1N>>C=CC(N)C1=C(S)CSC1,63.2 ± 2.1,20.4 ± 0.7
C[C@H]1SC2=C(CSC2)[C@H]1N>>CC/C(N)=C1/CSCC1=S,63.3 ± 0.7,3.3 ± 0.7
C[C@H]1SC2=C(CSC2)[C@H]1N>>C/C=[S+]/[C-]1CSC/C1=C/N,68.3 ± 2.1,46.5 ± 0.7
C[C@H]1SC2=C(CSC2)[C@H]1N>>C=C[C@H](N)[C@H]1CSCC1=S,71.3 ± 2.1,20.3 ± 0.7
C[C@H]1SC2=C(CSC2)[C@H]1N>>C[C@H]1S[C@@H]2CSC[C@@]23N[C@@H]13,81.7 ± 0.7,8.9 ± 0.7
C[C@H]1SC2=C(CSC2)[C@H]1N>>CC(C=N)SC1=CCSC1,99.5 ± 0.7,15.9 ± 0.7
C[C@H]1SC2=C(CSC2)[C@H]1N>>CCSC1=C(C=N)CSC1,100.2 ± 0.7,11.9 ± 0.7
C=C(C)SCS.N=C1C(=O)N1S>>CC(CSN1C(=N)C1=O)SCS,46.9 ± 0.8,-23.6 ± 0.8
CC1(C)BC1(C)CCl>>C=C(C)C(C)(C)BCl,5.2 ± 0.6,-48.4 ± 0.6
CC1(C)BC1(C)CCl>>BC/C(C)=C(/C)CCl,10.7 ± 0.6,-14.9 ± 0.6
CC1(C)BC1(C)CCl>>BC(C)(C)/C(C)=C/Cl,14.2 ± 0.6,-12.1 ± 0.6
BSC1(C)CS1>>CC1=[S+][BH2-]CS1,39.9 ± 0.4,-8.8 ± 0.4
BSC1(C)CS1>>B=S.C=C(C)S,50.1 ± 0.4,4.2 ± 0.4
BSC1(C)CS1>>BSC(=C)CS,56.4 ± 0.4,4.4 ± 0.4
BSC1(C)CS1>>CC1(CS)BS1,64.5 ± 2.0,-2.2 ± 0.4
C=C(N)C(C)(C)CC>>CCC(C)(C)C(C)=N,63.8 ± 0.6,-2.7 ± 0.6
C=C(N)C(C)(C)CC>>CC[C@]1(C)C[C@]1(C)N,77.4 ± 2.1,10.4 ± 0.6
CCCC1PNN1C>>CCC/C=N/C.N=P,43.1 ± 2.1,-0.2 ± 0.6
CCCC1PNN1C>>CCC/C=N\C.N=P,44.4 ± 2.1,3.4 ± 0.6
CCCC1PNN1C>>C=NC(CCC)PN,71.9 ± 0.6,-31.5 ± 0.6
C=C(F)CC=O.O=C1CSNS1>>O=C/C=C(\F)CC1(O)CSNS1,37.9 ± 0.9,-4.1 ± 0.8
C=C(F)CC=O.O=C1CSNS1>>CC(F)(CC=O)N1SCC(=O)S1,50.6 ± 0.8,-26.7 ± 0.8
C=C(F)CC=O.O=C1CSNS1>>O=CCC(F)COC1=CSNS1,51.3 ± 0.8,7.2 ± 0.8
C=C(F)CC=O.O=C1CSNS1>>O=C/C=C(\F)COC1CSNS1,53.9 ± 0.8,0.6 ± 0.8
C=C(F)CC=O.O=C1CSNS1>>O=CCC(F)CN1SCC(=O)S1,62.8 ± 0.8,-18.4 ± 0.9
ClC1CSC1.O=C=C(F)F>>O=C1SCC(Cl)CC1(F)F,26.1 ± 2.1,-78.6 ± 0.7
ClC1CSC1.O=C=C(F)F>>FC(F)=C(Cl)OCC1CS1,30.9 ± 0.7,-24.9 ± 0.7
ClC1CSC1.O=C=C(F)F>>O=CC(F)(F)C1(Cl)CSC1,36.9 ± 2.1,-51.3 ± 0.7
ClC1CSC1.O=C=C(F)F>>O=C1SCC(CCl)C1(F)F,63.4 ± 0.8,-80.5 ± 0.7